Easiest reactions found, calculated (gas phase, electronic energies; relative to the pair in contact; products in contact; from a machine-learned potential, ±2 kJ/mol)

Start: CC(=O)OCO.[Cl-]

| product | barrier (kJ/mol) | reaction energy (kJ/mol) |
|---|---|---|
| C=O.CC(=O)O.[Cl-] | 126 | +11 |
| CC(=O)OCCl.[OH-] | 274 | +247 |